Partners for C1=C(c2ccccc2)CC1: lowest computed barriers found (gas phase, no zero-point energy; relative to separate molecules; machine-learned potential)

barrier and reaction energy in kcal/mol
cyclopentadiene → C1=C[C@H]2C[C@@H]1[C@@]1(c3ccccc3)CC[C@@H]21   17 ± 1   -26 ± 1
formonitrile oxide → C1=C[C@@H]2ON=C[C@@H]2C(C2=CCC2)=C1   18 ± 1   -14 ± 1
formic acid → O=COC1(c2ccccc2)CCC1   32 ± 1   -15 ± 1
methyl vinyl ether → CO[C@@H](C)[C@H]1CC=C1c1ccccc1   37 ± 1   -23 ± 1
methanethiol → CSC1C=CC=CC1=C1CCC1   39 ± 2   +7 ± 1